Calculated reactions (electronic energies, gas phase; reactants and products apart)

reactant: C=C[CH:3]([O:2]/C=[CH:1]/c1ccccc1)[NH2:4]
product: C([CH2:1]c1ccccc1)=[O:2].C=C[CH:3]=[NH:4]
bonds: broken O2–C3, N4–H5; formed C1–H5
barrier: 132 ± 4 kJ/mol
reaction energy: 26 ± 4 kJ/mol

reactant: C=C[CH:2]([O:1]/C=C/c1ccccc1)[NH2:3]
product: C(=C\[OH:1])/c1ccccc1.C=C[CH:2]=[NH:3]
bonds: broken O1–C2, N3–H4; formed O1–H4
barrier: 198 ± 9 kJ/mol
reaction energy: 50 ± 4 kJ/mol

reactant: C=C(C)[C:2](C=[CH2:1])(CC)[N:3]=[NH:4]
product: C=C(C)/[C:2](=C/[CH3:1])CC.[N:3]#[N:4]
bonds: broken C2–N3, N4–H5; formed C1–H5
barrier: 47 ± 3 kJ/mol
reaction energy: -253 ± 3 kJ/mol

reactant: CCC(N=N)([CH:2]=[CH2:1])[C:3](C)=[CH2:4]
product: CC[C@]1(N=N)[C@H:2]2[CH2:1][CH2:4][C@@:3]12C
bonds: formed C1–C4, C2–C3
barrier: 250 ± 3 kJ/mol
reaction energy: 36 ± 3 kJ/mol

reactant: CCC(N=N)(C(=[CH2:3])[CH3:4])[CH:2]=[CH2:1]
product: CC[C@@]1(N=N)C(=[CH2:4])[CH2:3][C@@H:2]1[CH3:1]
bonds: broken C4–H5; formed C1–H5, C2–C3
barrier: 261 ± 9 kJ/mol
reaction energy: 0 ± 3 kJ/mol

reactant: C=C(C)[C:3](CC)(N=[NH:4])[CH:2]=[CH2:1]
product: C=C(C)/[C:3](CC)=N\[NH2:4].[CH:1]#[CH:2]
bonds: broken C1–H5, C2–C3; formed N4–H5
barrier: 303 ± 3 kJ/mol
reaction energy: 118 ± 3 kJ/mol

reactant: CCCO[CH:4]=[CH2:3].NO[CH:1](O)C=[O:2]
product: CCCO[CH:4]([O:2]/C=[C:1](\O)ON)[CH3:3]
bonds: broken C1–H5; formed O2–C4, H5–C3
barrier: 144 ± 4 kJ/mol
reaction energy: -53 ± 4 kJ/mol

reactant: CCCO[CH:3]=[CH2:2].NOC(C=O)[OH:1]
product: CCCO[C@H:3]([O:1][C@@H](C=O)ON)[CH3:2]
bonds: broken O1–H4; formed O1–C3, H4–C2
barrier: 167 ± 4 kJ/mol
reaction energy: -69 ± 4 kJ/mol

reactant: CCCO[CH:3]=[CH2:2].O=CC(O)O[NH2:1]
product: CCCO[C@H:3]([NH:1]O[C@@H](O)C=O)[CH3:2]
bonds: broken N1–H4; formed N1–C3, H4–C2
barrier: 219 ± 4 kJ/mol
reaction energy: -90 ± 4 kJ/mol

reactant: C=C(C(C)C)[NH:1]C(C)=[O:2]
product: C=C(C(C)C)/[N:1]=C(\C)[OH:2]
bonds: broken N1–H3; formed O2–H3
barrier: 180 ± 3 kJ/mol
reaction energy: 41 ± 3 kJ/mol

reactant: CC(=O)[NH:2]C(C(C)C)=[CH2:1]
product: CC(=O)/[N:2]=C(\C(C)C)[CH3:1]
bonds: broken N2–H3; formed C1–H3
barrier: 282 ± 3 kJ/mol
reaction energy: 8 ± 3 kJ/mol

reactant: CC(=O)[NH:2]C(C(C)C)=[CH2:1]
product: CC(=O)/[N:2]=C(/C(C)C)[CH3:1]
bonds: broken N2–H3; formed C1–H3
barrier: 324 ± 3 kJ/mol
reaction energy: 7 ± 3 kJ/mol

reactant: C=C(C(C)C)[NH:1][C:2](=O)[CH3:3]
product: C=C(C(C)C)[N:1]=[C:2]=O.[CH4:3]
bonds: broken N1–H4, C2–C3; formed C3–H4
barrier: 351 ± 3 kJ/mol
reaction energy: 54 ± 3 kJ/mol

reactant: C[C:2](NC(=[CH2:1])[CH:4](C)C)=[O:3]
product: C[CH:2]1NC(=[C:4](C)C)[CH2:1][O:3]1
bonds: broken C4–H5; formed C1–O3, C2–H5
barrier: 390 ± 3 kJ/mol
reaction energy: 76 ± 3 kJ/mol

reactant: NC(=[CH2:1])[O:2][CH:3](N)[OH:4]
product: NC([CH3:1])=[O:2].N[CH:3]=[O:4]
bonds: broken O2–C3, O4–H5; formed C1–H5
barrier: 66 ± 2 kJ/mol
reaction energy: -106 ± 2 kJ/mol

reactant: NC(=[CH2:1])[O:2][CH:3](O)[NH2:4]
product: NC([CH3:1])=[O:2].O[CH:3]=[NH:4]
bonds: broken O2–C3, N4–H5; formed C1–H5
barrier: 103 ± 2 kJ/mol
reaction energy: -61 ± 2 kJ/mol

reactant: C=C(N)[O:1][CH:2](N)[OH:3]
product: C=C(N)[OH:1].N[CH:2]=[O:3]
bonds: broken O1–C2, O3–H4; formed O1–H4
barrier: 111 ± 2 kJ/mol
reaction energy: -7 ± 2 kJ/mol

reactant: C=C(N)O[CH:1]([NH2:2])[OH:3]
product: C=C(N)O[CH:1]=[O:3].[NH3:2]
bonds: broken C1–N2, O3–H4; formed N2–H4
barrier: 169 ± 2 kJ/mol
reaction energy: 12 ± 2 kJ/mol

reactant: FC1=C[B:1]2C=[C:2]2[CH2:3]1
product: Fc1c[b:1]c[cH:2][cH:3]1
bonds: broken B1–C2, C3–H4; formed C2–H4
barrier: 136 ± 2 kJ/mol
reaction energy: -153 ± 2 kJ/mol

reactant: FC1=C[B:1]2[CH:2]=[C:3]2C1
product: FC1=C[B:1]=[C:2]=[CH:3]C1
bonds: broken B1–C3, C2–H4; formed C3–H4
barrier: 386 ± 9 kJ/mol
reaction energy: 63 ± 2 kJ/mol